Isomers by computed energy, kcal/mol (gas phase, electronic energies; best shapes found; from a machine-learned potential, ±0.6 kcal/mol)

Cc1nc(C)c(O)o1 < CC(=O)/N=C(/C)C=O < C=C1N=C(C)C(O)O1 < C=C=NC(C)C(=O)O < C=C1NC(=C)C(O)O1 < C=C(O)/N=C(/C)C=O < C=C1N[C@]2(C)O[C@@H]2O1
0.0, 10.2, 12.5, 17.0, 21.4, 26.2, 32.5

CS(=O)(=O)CC(=S)CN < CS(=O)(=O)/C=C(\S)CN < CS(=O)(=O)CC1(S)CN1 < CS(=O)([O-])=CC(=S)C[NH3+] < CS(=O)(=O)C/C([S-])=C\[NH3+] < C=S(=O)(O)CC(=S)CN < CS1(=O)(O)CC(=S)CN1 < C=S(C)(=O)OC(=S)CN
0.0, 4.1, 12.0, 14.7, 20.8, 46.4, 47.4, 48.8